Calculated barriers (electronic energies, gas phase; closed-shell steps only)

C=C(CN)C(=N)CC

| product | barrier (kcal/mol) |
|---|---|
| CC1(CN)CCC1=N | 67.4 ± 2.1 |
| C=CC(=N)CC.C=N | 81.6 ± 2.1 |
| C=C(CN)/C(N)=C\C | 86.8 ± 0.6 |
| C=C=CN.CC[C]N | 90.2 ± 0.6 |
| C=C(C#N)CN.CC | 102.6 ± 0.6 |
| C=CCN.CCC#N | 105.8 ± 2.1 |

CCCN=C=C(CC)SC

| product | barrier (kcal/mol) |
|---|---|
| C=CC.CCC(C#N)SC | 40.4 ± 0.8 |